Computed reactions, easiest found (gas phase, electronic energies; relative to separate molecules)

Reactions of C=C/C=C/OC.C=CC=C

| product | reaction energy (kcal/mol) | barrier (kcal/mol) |
|---|---|---|
| C=C[C@@H]1CC=CC[C@H]1OC | -36.2 ± 0.4 | 28.0 ± 0.4 |
| C=C[C@@H]1[C@@H](OC)C[C@@H]1C=C | -12.6 ± 0.4 | 40.1 ± 2.0 |
| C=C=C[C@@H](OC)[C@H](C)C=C | -4.7 ± 0.4 | 50.5 ± 0.4 |
| C=CC(C)CC=C=COC | -4.3 ± 0.4 | 52.1 ± 0.5 |
| C=C/C=C/OCC/C=C\C | -22.6 ± 0.4 | 54.0 ± 2.0 |
| C=C=CCC(C=C)COC | -2.3 ± 0.4 | 55.4 ± 0.4 |
| C=CC(=C)CC/C=C/OC | -21.1 ± 0.4 | 93.3 ± 0.5 |

Reactions of C=C/C=C/OC(C)=O.C=CC=C

| product | reaction energy (kcal/mol) | barrier (kcal/mol) |
|---|---|---|
| CC(=O)O/C=C/C1CC=CCC1 | -39.5 ± 0.5 | 23.4 ± 0.5 |
| C=C=CCC(C)/C=C/OC(C)=O | -7.7 ± 0.5 | 51.1 ± 0.5 |
| C=C=CCC(C)(O)O/C=C/C=C | 12.1 ± 0.5 | 58.0 ± 0.5 |

Reactions of C=C/C=C/C(=O)O.C=CC=C

| product | reaction energy (kcal/mol) | barrier (kcal/mol) |
|---|---|---|
| C=C[C@@H]1CCC=C[C@@H]1C(=O)O | -36.4 ± 0.4 | 18.6 ± 0.4 |
| C=C[C@@H]1CCC=C[C@H]1C(=O)O | -37.1 ± 0.5 | 20.9 ± 0.4 |
| O=C(O)/C=C/C1CC=CCC1 | -39.9 ± 0.5 | 21.0 ± 0.4 |
| C=C[C@@H]1CC=CC[C@H]1C(=O)O | -38.0 ± 0.5 | 21.7 ± 0.5 |
| C=C=CCC(C)/C=C/C(=O)O | -8.1 ± 0.4 | 47.4 ± 0.4 |

Reactions of C=C/C=C/S.C=CC=C

| product | reaction energy (kcal/mol) | barrier (kcal/mol) |
|---|---|---|
| C/C=C/CC/C=C/C=S | -25.6 ± 0.6 | 19.3 ± 0.7 |
| C=C[C@@H]1CCC=C[C@@H]1S | -38.9 ± 0.6 | 20.9 ± 0.6 |
| S/C=C/C1CC=CCC1 | -39.3 ± 0.6 | 23.5 ± 0.6 |
| C=CCCC(C=C)C=S | -16.0 ± 0.6 | 27.1 ± 0.6 |

Reactions of C=C/C=C\N.C=CC=C

| product | reaction energy (kcal/mol) | barrier (kcal/mol) |
|---|---|---|
| N/C=C\C1CC=CCC1 | -39.1 ± 0.6 | 24.5 ± 0.6 |
| C=C[C@@H]1CC=C[C@H](N)C1 | -34.8 ± 0.6 | 29.3 ± 0.6 |

Reactions of C=C/C=C/C.C=CC=C

| product | reaction energy (kcal/mol) | barrier (kcal/mol) |
|---|---|---|
| C=C[C@@H]1CCC=C[C@@H]1C | -37.6 ± 0.4 | 21.3 ± 0.4 |
| C=C[C@@H]1CCC=C[C@H]1C | -38.8 ± 0.4 | 21.8 ± 0.4 |
| C=C[C@@H]1CC=C[C@H](C)C1 | -38.9 ± 0.4 | 22.0 ± 0.4 |
| C=C[C@@H]1CC=C[C@@H](C)C1 | -38.3 ± 0.4 | 24.6 ± 0.4 |
| C=CCCC(C=C)C=C | -14.1 ± 0.4 | 37.9 ± 0.4 |
| C=C=CCC(C)/C=C/C | -7.5 ± 0.4 | 47.3 ± 0.4 |